Computed reactant, transition state and product (gas phase, electronic energies; machine-learned potential, ±0.5 kcal/mol)

CC1C=C1O → C/C=C\[C]O (ring opening)

Reactant (Å):
C -1.2 0.8 0.5
C -0.5 -0.4 0.0
C 0.9 -0.8 0.6
C 0.8 -0.4 -0.7
O 1.3 -0.1 -1.9
H -1.9 1.2 -0.2
H -1.7 0.7 1.4
H -0.5 1.6 0.7
H -1.1 -1.3 -0.2
H 1.5 -1.1 1.4
H 2.3 -0.2 -1.8

Transition state (Å), 33 kcal/mol above it:
C -1.3 0.8 0.5
C -0.5 -0.4 0.3
C 0.9 -0.5 0.4
C 1.0 0.3 -0.7
O 1.8 0.1 -1.8
H -2.1 0.9 -0.3
H -1.9 0.7 1.4
H -0.7 1.7 0.6
H -1.0 -1.3 0.4
H 1.5 -1.3 0.7
H 2.3 -0.7 -1.7

Product (Å), at 9 kcal/mol:
C -1.5 0.7 0.5
C -0.6 -0.5 0.3
C 0.6 -0.6 -0.2
C 1.3 0.7 -0.7
O 2.5 0.4 -1.1
H -2.4 0.5 -0.1
H -1.7 0.8 1.5
H -1.0 1.6 0.1
H -1.0 -1.5 0.7
H 1.2 -1.5 -0.2
H 2.7 -0.5 -1.0

Bond lengths, start to saddle to product (Å; atoms in order): C2–C4 1.47, 1.94, 2.45


CC(C)([OH2+])[SiH3] → CC(C)[SiH2][OH2+]

Reactant (Å):
C -1.5 0.3 -0.5
C -0.0 0.0 -0.1
C 0.9 -0.1 -1.3
O 0.4 1.5 0.5
Si 0.2 -1.3 1.3
H -2.1 0.6 0.4
H -1.9 -0.6 -0.9
H -1.5 1.1 -1.2
H 0.6 -1.0 -1.8
H 0.8 0.7 -2.0
H 1.9 -0.2 -1.0
H -0.1 1.7 1.3
H 1.3 1.4 0.9
H 1.1 -2.3 0.7
H -1.2 -1.9 1.6
H 0.7 -0.6 2.4

Transition state (Å), 15 kcal/mol above it:
C -1.6 0.0 -0.4
C -0.3 -0.7 -0.3
C 0.8 -0.4 -1.2
O 0.8 2.1 0.8
Si 0.1 -1.7 1.2
H -2.2 -0.0 0.4
H -2.0 -0.5 -1.3
H -1.4 1.1 -0.7
H 0.5 -0.9 -2.2
H 0.8 0.7 -1.5
H 1.8 -0.8 -1.0
H 0.3 2.8 1.2
H 1.7 2.4 0.8
H 1.3 -2.5 1.2
H -1.1 -2.1 2.0
H 0.4 -0.2 1.4

Product (Å), at -35 kcal/mol:
C -1.5 0.7 -0.7
C -0.0 0.4 -0.3
C 0.9 0.3 -1.5
O 0.7 -0.6 2.4
Si 0.1 -1.1 0.8
H -2.1 0.9 0.2
H -1.9 -0.1 -1.3
H -1.5 1.6 -1.3
H 0.5 -0.6 -2.1
H 0.8 1.2 -2.1
H 1.9 0.1 -1.3
H 0.2 -0.2 3.1
H 1.6 -0.5 2.6
H 1.1 -2.1 0.5
H -1.2 -1.7 1.2
H 0.3 1.2 0.3

Bond lengths, start to saddle to product (Å; atoms in order): C2–O4 1.62, 3.15, 3.00; Si5–H16 1.48, 1.54, 2.41; C2–H16 2.72, 1.88, 1.10; O4–Si5 2.88, 3.86, 1.84